Easiest reactions found, calculated (gas phase, electronic energies; products apart; closed-shell steps only; machine-learned potential, ±0.8 kcal/mol)

Start: C=CO[C@H](SCN)[C@@H](O)ON
1. C=CO[C@H](S)[C@@H](O)ON.C=N; ΔE = 22 kcal/mol   Ea = 43 kcal/mol
2. C[C@@H]1O[C@@H](ON)[C@@H](SCN)O1; ΔE = -17 kcal/mol   Ea = 51 kcal/mol
3. C=COC(C=O)SCN.NO; ΔE = 16 kcal/mol   Ea = 52 kcal/mol